Calculated reactions, lowest barriers found (gas phase, no zero-point energy; reactants and products apart; machine-learned potential)

product, barrier, reaction energy (kcal/mol)

**BC.C#CCC1CO1**
B/C(=C\C)CC1CO1	15 ± 1	-39 ± 1
BCOC(C)CC#C	48 ± 1	-25 ± 1

---

**C1CC(C2CO2)C1.CP(C)C**
CP1(C)(C)OCC1C1CCC1	44 ± 1	-21 ± 1
C=CC1CCC1.CP(C)(C)=O	62 ± 2	-48 ± 1

---

**CC[C@@H]1N[C@H]1C.ONCN=S**
CC[C@H]1[C@H](C)N1SNCNO	17 ± 1	-29 ± 1

---

**CC1C2=C1SC2.N#CC(Cl)Cl**
C[C@@H]1[C@@H]2SC[C@]12N=C=C(Cl)Cl	11 ± 1	-50 ± 1